Isomers by computed energy, kJ/mol (gas phase, no zero-point energy; best shapes found)

isomer,energy
CC1CC(=N)ON1,0
NOC1=NCCC1,7 ± 2
C=CCC(=N)ON,59 ± 2

---

isomer,energy
CC1C=C(N)CN1,0
C=C/C=C(/N)CN,32 ± 2
C=NC(C)/C=C/N,61 ± 2
CNC(C)C=C=N,98 ± 2
C[C@@H]1C[C@@]2(N)CN12,113 ± 2

---

isomer,energy
C=CC[C@@H]1OCC[C@@H]1C,0
C=C/C=C/C(C)CCO,28 ± 2
C[C@@H](CCO)[C@H]1C=CC1,78 ± 2

---

isomer,energy
C[C@@H]1S[C@]12SB(S)CC2(C)C,0
CC1SB(S)CC(C)(C)C1=S,7 ± 3
CC1=C(S)C(C)(C)CB(S)S1,9 ± 3
C=CC(=S)C(C)(C)CB(S)S,93 ± 3